Loss of ketene, calculated barrier and reaction energy (electronic energies, gas phase; products apart; closed-shell steps only; ±0.7 kcal/mol)

(barrier, reaction energy; kcal/mol)
- C=C(O)C(=C)C(C)=N → C=C=C(C)N.C=C=O: 44, +39
- CC(C#COCC=O)N(C)C → C=C=O.CC(C=C=O)N(C)C: 48, -20
- C=COC(=O)C#CSCF → C=C=O.O=C=C=CSCF: 59, +19
- C=C(F)C(C)(OCC)C(C)=O → C=C=O.CCO/C(C)=C(\C)F: 69, +25
- C=C(F)C(C)(OCC)C(C)=O → C=C(F)C(C)OCC.C=C=O: 90, +26
- C=C(O)C(=C)C(C)=N → C=C=O.C=CC(C)=N: 91, +20